Calculated relative energies of isomers, kJ/mol (electronic energies, gas phase; best shapes found; ±2 kJ/mol)

| isomer | energy |
|---|---|
| C[C@H]1CC2(CC2)C[C@@H]1C | 0 |
| C=C/C=C\C(C)C(C)C | 29 |
| CC(C)C(C)C=C1CC1 | 109 |
| CC1=C[C@H]1[C@@H](C)C(C)C | 159 |

---

| isomer | energy |
|---|---|
| CCC[C@@H]1CPO[C@@H]1C | 0 |
| C[C@H]1OCCC[C@@H]1CP | 69 |
| CCC(CP)CCC=O | 92 |
| C/C=C(\CP)CCCO | 122 |
| C=CC[C@H](CP)[C@@H](C)O | 130 |
| C=CC(CP)CCCO | 146 |

---

| isomer | energy |
|---|---|
| CC1=CC(F)SC=C1 | 0 |
| CC1=CCSC(F)=C1 | 20 |
| C=C/C(C)=C\C(F)=S | 60 |
| CC1=C[CH-][S+]=C(F)C1 | 154 |

---

| isomer | energy |
|---|---|
| C=C/C(N)=C\C=O | 0 |
| C=C(N)/C=C\C=O | 17 |
| C=C1OC=CC1N | 32 |
| C[C@]12N[C@H]1C=CO2 | 60 |
| C=C1OC[C@H]2N[C@@H]12 | 76 |
| C=COC(=C)C=N | 85 |
| C=C=C(N)CC=O | 88 |
| C=CO/C=C\C=N | 89 |
| C=C1OC=[C-]C1[NH3+] | 311 |

---

| isomer | energy |
|---|---|
| N#Cc1cnco1 | 0 |
| N#CC=C=NC=O | 105 |
| [C-]#[N+]/C=C(\O)C#N | 128 |

---

| isomer | energy |
|---|---|
| CCC(=O)/C(S)=C(\C)Cl | 0 |
| C/C=C(\O)C(=S)C(C)Cl | 8 |
| C=C/C(O)=C(\S)C(C)Cl | 35 |
| CCC(=O)[C@]1(S)C[C@@H]1Cl | 43 |
| C[C@H](Cl)[C@]1(S)C(=O)[C@H]1C | 98 |
| C[C@H](Cl)/C(S)=C1/O[C@H]1C | 126 |

---

| isomer | energy |
|---|---|
| C=C1CC(=S)C(C)(C)N1 | 0 |
| CC(C)=C(C)SC=C=N | 105 |
| C=C=NC(C)(C)C(=C)S | 116 |
| C#CNC(C)(C)C(C)=S | 159 |
| C#CNC(C)(C)C(=C)S | 182 |

---

| isomer | energy |
|---|---|
| C/C(F)=C(/C)C=O | 0 |
| CC1=COCC1F | 19 |
| C[C@]1(C=O)C[C@@H]1F | 61 |
| C[C@]1(C=O)C[C@H]1F | 62 |

---

| isomer | energy |
|---|---|
| CC1=C(C)OCNC1 | 0 |
| C=NCC(C)C(C)=O | 7 |
| C=C1OCNCC1C | 20 |
| C=NC/C(C)=C(/C)O | 44 |
| C=NC[C@H]1C[C@@]1(C)O | 97 |

---

| isomer | energy |
|---|---|
| CC(C)C(=O)CF | 0 |
| C=CC(C)(O)CF | 48 |
| C[C@H]1C[C@]1(O)CF | 76 |